[1,4] hydrogen shift: 12 computed examples (electronic energies, gas phase; closed-shell steps only)

reaction energy, barrier in kJ/mol
C=C=C(F)NS → C=C/C(F)=[NH+]\[S-]: -88 ± 2, 74 ± 2
CC1C/C(=C/Cl)N(O)C1 → CC1CC(CCl)=[N+]([O-])C1: -37 ± 3, 135 ± 3
FC1CCC(S)=C=N1 → FC1=N[C]C(S)CC1: +64 ± 2, 213 ± 2
C/C=C(NC)/C(C)=C/F → C=[NH+][C-](CC)/C(C)=C/F: +90 ± 3, 217 ± 3
C\N=C/C=C/C(C)=N/SC → C=C(/C=C/C=N\C)/N=[SH]/C: +186 ± 3, 229 ± 3
O=NC1C2=C1CNCC2 → [O-]NC1C2=C1CC[NH+]=C2: +91 ± 10, 229 ± 9
C=CC(C)N=C=NC → C=C/C(C)=N\[C]NC: +78 ± 2, 279 ± 2
C/C(=C\[C@@]1(C)S[C@@]1(C)Cl)SN → CC(C[C@@]1(C)S[C@@]1(C)Cl)=S=N: +62 ± 3, 319 ± 3
C/C=C(\CC)C(NC)=C(Cl)Cl → C=[NH+][C-](/C(=C/C)CC)C(Cl)Cl: +99 ± 3, 338 ± 3
COc1cc[nH]c(=O)c1 → C=[O+][C-]1C=CNC(=O)C1: +229 ± 3, 370 ± 9
C=C(CC)C1=NNCN1C → C=C(CC)[C-]1NNC[N+]1=C: +168 ± 3, 376 ± 9
CC(=C=S)C1=CCC1=O → C=C(C#[S+])C1=CCC1[O-]: +331 ± 9, 402 ± 9